Calculated relative energies of isomers, kcal/mol (electronic energies, gas phase; best shapes found; from a machine-learned potential, ±0.6 kcal/mol)

C=C1CO[C@@H](NC)[C@H]1C < C=C(C=O)C(C)CNC < C=NCC(C)C(=C)CO < C[C@@H]1CN2C[C@]1(C)CO2 < C=C1CON(C)CC1C
0.0, 1.6, 10.3, 20.1, 30.1

CC(=O)CC(=O)S(C)=O < C/C(O)=C\C(=O)S(C)=O < C=C1CC(O)(S(C)=O)O1
0.0, 3.6, 23.3

CS/C(S)=C(/C)C(C)=C=CF < C=C(C(C)=C=CF)C(S)SC < CSC(S)/C(C)=C(\C)C#CF
0.0, 1.0, 14.5

CC1(C)CCN(N)C1 < C=C(C)CCN(C)N < CC1(C)[CH-]C[NH+](N)C1
0.0, 18.1, 71.8

COc1ccc(C(=O)/C=C\O)cc1 < COc1ccc(/C(O)=C/C=O)cc1 < COc1ccc(C(=O)CC=O)cc1
0.0, 0.7, 4.7

C=C(C)C(=O)SN < CC1(C)NSC1=O < CC1=C(SN)OC1
0.0, 1.4, 35.5